Computed reactions, easiest found (electronic energies, gas phase; relative to separate molecules; machine-learned potential, ±0.8 kcal/mol)

{
  "reactant": "BrC1CNCO1.CPC1=C(C)S1",
  "reactions_kcal_mol": [
    {
      "product": "CP[C@@H](C(C)=S)[C@@]1(Br)CNCO1",
      "reaction_energy": -48,
      "barrier": 32
    }
  ]
}

---

{
  "reactant": "CN1C=CN1.N=C1CNSS1",
  "reactions_kcal_mol": [
    {
      "product": "CN1CC(NC2=CNSS2)N1",
      "reaction_energy": -17,
      "barrier": 40,
      "type": "addition"
    }
  ]
}